Isomers, calculated energies in kcal/mol (gas phase, electronic energies; best shapes found; from a machine-learned potential, ±0.6 kcal/mol)

isomer,energy
CC(C)C1=[O+]C(CO)C=C1,0.0
C[C+](C)C1=CCC(CO)O1,17.8
CC(C)C1=CCC(C=[OH+])O1,23.0
CC(C)[C@@H]1C=C[C@H]2[C@@H](O)[O+]12,32.4
C=C[C@@H]1[O+]=C(C(C)C)[C@@H]1O,37.6

isomer,energy
N=C1CN=C(N)N1S,0.0
N=C1CNC(=N)N1S,3.2
N#CNCC(=N)NS,19.0
N=C=NCC(=N)NS,21.7
N=C=N/C=C(/N)NS,27.7
N#C[N-]C/C(N)=[NH+]/S,38.3

isomer,energy
CC(Cl)/C([O-])=C/C#N,0.0
C/C(CC#N)=C(/[O-])Cl,1.4
C/C(Cl)=C(/[O-])CC#N,16.7
[C-]#[N+]C/C([O-])=C(\C)Cl,40.7

isomer,energy
CCC(C)(O)C=N,0.0
CC(C)(C=N)CO,2.1
CC1(C)COC1N,10.5